Easiest reactions found, calculated (gas phase, electronic energies; products apart; closed-shell steps only; machine-learned potential)

From CC(=O)[C@H]1CC[C@@H]1Br
1. Br.CC(=O)C1C=CC1; barrier 2.61 ± 0.03 eV   ΔE 1.19 ± 0.02 eV  (loss of hydrogen bromide)
2. Br.C/C(O)=C1/C=CC1; barrier 2.79 ± 0.02 eV   ΔE 1.56 ± 0.03 eV  (loss of hydrogen bromide)
3. C=CC(Br)/C=C(/C)O; barrier 2.79 ± 0.09 eV   ΔE 0.30 ± 0.02 eV
4. C=C(O)[C@H]1CC[C@@H]1Br; barrier 3.05 ± 0.02 eV   ΔE 0.46 ± 0.02 eV  ([1,3] hydrogen shift)
5. C/C(O)=C1\CCC1Br; barrier 3.15 ± 0.02 eV   ΔE 0.41 ± 0.02 eV  ([1,3] hydrogen shift)